Computed reactions, easiest found (gas phase, no zero-point energy; reactants and products apart; closed-shell steps only; from a machine-learned potential)

Reactant: ON(S)C1C=NNC1
Product: O.S=NC1C=NNC1
Barrier: 39.9 ± 0.6 kcal/mol
Reaction energy: -9.1 ± 2.1 kcal/mol

Reactant: ON(S)C1C=NNC1
Product: C1=CNNC1.O=NS
Barrier: 47.2 ± 2.1 kcal/mol
Reaction energy: +24.1 ± 0.6 kcal/mol

Reactant: ON(S)C1C=NNC1
Product: O=NC1C=NNC1.S
Barrier: 54.5 ± 2.1 kcal/mol
Reaction energy: +13.3 ± 0.6 kcal/mol

Reactant: ON(S)C1C=NNC1
Product: C1=CN=NC1.ONS
Barrier: 59.7 ± 0.6 kcal/mol
Reaction energy: +18.7 ± 0.6 kcal/mol

* * *

Reactant: C=C1CC/C1=N\CC
Product: C#C/C(CC)=N/CC
Barrier: 80.2 ± 2.1 kcal/mol
Reaction energy: +12.2 ± 0.6 kcal/mol

Reactant: C=C1CC/C1=N\CC
Product: C.C=NC1=CCC1=C
Barrier: 83.2 ± 0.6 kcal/mol
Reaction energy: +26.2 ± 0.6 kcal/mol

* * *

Reactant: O=C1CCC(F)C1=O
Product: F.O=C1C=CCC1=O
Barrier: 62.3 ± 0.6 kcal/mol
Reaction energy: +3.7 ± 0.6 kcal/mol

Reactant: O=C1CCC(F)C1=O
Product: O=C1CCC(F)=C1O
Barrier: 73.4 ± 0.6 kcal/mol
Reaction energy: -8.8 ± 0.6 kcal/mol

Reactant: O=C1CCC(F)C1=O
Product: O=C1C(O)=CCC1F
Barrier: 73.9 ± 0.6 kcal/mol
Reaction energy: -4.6 ± 0.6 kcal/mol

Reactant: O=C1CCC(F)C1=O
Product: O=C[C@@H]1C[C@@H](F)C1=O
Barrier: 74.4 ± 0.6 kcal/mol
Reaction energy: +15.4 ± 0.6 kcal/mol

Reactant: O=C1CCC(F)C1=O
Product: C=CC(F)C(=O)C=O
Barrier: 77.5 ± 0.6 kcal/mol
Reaction energy: +19.9 ± 0.6 kcal/mol

Reactant: O=C1CCC(F)C1=O
Product: O=C1CC(F)CC1=O
Barrier: 80.8 ± 0.7 kcal/mol
Reaction energy: -5.4 ± 0.6 kcal/mol

Reactant: O=C1CCC(F)C1=O
Product: C=CC(F)C(O)=C=O
Barrier: 90.6 ± 2.1 kcal/mol
Reaction energy: +34.0 ± 0.6 kcal/mol

* * *

Reactant: C#CCC1C=C1.COCNN
Product: C=C(CC1C=C1)N(N)COC
Barrier: 72.9 ± 2.2 kcal/mol
Reaction energy: -36.5 ± 0.8 kcal/mol

Reactant: C#CCC1C=C1.COCNN
Product: COCN(N)/C=C/CC1C=C1
Barrier: 85.3 ± 0.8 kcal/mol
Reaction energy: -35.7 ± 0.8 kcal/mol